Computed reactions and barriers (gas phase, electronic energies; products apart, ions in contact; from a machine-learned potential, ±0.6 kcal/mol)

reactant: C=C(C)[CH2:1][C:2](C)(N)[O-]
product: C[C:2](N)=O.[CH2-]C(C)=[CH2:1]
bonds: broken C1–C2
reaction energy: +1.1 kcal/mol
barrier: 14.2 kcal/mol

reactant: CC(CC(C)(N)[O-:1])=[CH2:2]
product: C[C-]1CC(C)(N)[O:1][CH2:2]1
bonds: formed O1–C2
reaction energy: +26.2 kcal/mol
barrier: 31.5 kcal/mol

reactant: C=[C:4](C)[CH2:1][C:2](C)(N)[O-:3]
product: C=[C:4](C)[O-:3].C[C:2](N)=[CH2:1]
bonds: broken C1–C4, C2–O3; formed O3–C4
reaction energy: -5.9 kcal/mol
barrier: 51.2 kcal/mol


reactant: CC(C)(C)CP(=O)([OH:1])[OH:2]
product: CC(C)(C)CP(=O)([OH2+:1])[O-:2]
bonds: broken O2–H3; formed O1–H3
reaction energy: +31.1 kcal/mol
barrier: 43.2 kcal/mol

reactant: CC(C)(C)[CH2:1][P:2](=O)(O)[OH:3]
product: CC(C)(C)[CH3:1].O=[P:2](O)=[O:3]
bonds: broken C1–P2, O3–H4; formed C1–H4
reaction energy: +40.8 kcal/mol
barrier: 67.1 kcal/mol

reactant: CC(C)(C)[CH2:1]P(O)(O)=[O:2]
product: CC(C)(C)[CH:1]=P(O)(O)[OH:2]
bonds: broken C1–H3; formed O2–H3
reaction energy: +45.0 kcal/mol
barrier: 67.7 kcal/mol

reactant: C[C:3](C)([CH2:1]P(O)(O)=[O:2])[CH3:4]
product: C[C:3](C)=[CH2:4].OP(O)(=[CH2:1])[OH:2]
bonds: broken C1–C3, C4–H5; formed O2–H5
reaction energy: +63.9 kcal/mol
barrier: 81.3 kcal/mol


reactant: C[C:3](CCP(O)(=[O:1])[OH:2])=[O:4]
product: C[C:3]1([OH:4])CCP(O)(=[O:2])[O:1]1
bonds: broken O2–H5; formed O1–C3, O4–H5
reaction energy: +2.4 kcal/mol
barrier: 25.6 kcal/mol

reactant: CC([CH2:3]C[P:1](O)(O)=[O:2])=[O:4]
product: CC1=[CH:3]C[P:1](O)(O)([OH:2])[O:4]1
bonds: broken C3–H5; formed P1–O4, O2–H5
reaction energy: +17.7 kcal/mol
barrier: 51.9 kcal/mol

reactant: O[P:1](O)(CCC([CH3:3])=[O:4])=[O:2]
product: O[P:1]1(O)([OH:2])CCC(=[CH2:3])[O:4]1
bonds: broken C3–H5; formed P1–O4, O2–H5
reaction energy: +23.4 kcal/mol
barrier: 52.2 kcal/mol

reactant: C[C:3](C[CH2:1]P(O)(O)=[O:2])=[O:4]
product: C[C:3]1([OH:4])C[CH:1]=P(O)(O)[O:2]1
bonds: broken C1–H5; formed O2–C3, O4–H5
reaction energy: +46.5 kcal/mol
barrier: 59.2 kcal/mol

reactant: O=P(O)(O)CCC([CH3:1])=[O:2]
product: O=P(O)(O)CCC(=[CH2:1])[OH:2]
bonds: broken C1–H3; formed O2–H3
reaction energy: +15.2 kcal/mol
barrier: 72.8 kcal/mol